Isomers by computed energy, kcal/mol (gas phase, no zero-point energy; best shapes found; from a machine-learned potential, ±0.6 kcal/mol)

C/C=C(CCC)/C(O)=C/NN  0.0
CC/C=C(CC)\C(O)=C\NN  2.9
CCC/C(CC)=C([O-])\C=[NH+]/N  13.8

CC1CCC(=S)OC1  0.0
C=C(C)CCC(=O)S  1.5
CC1CC=C(S)OC1  6.7
CC(CO)CC=C=S  24.3

C#C/C(=C/N(C)N=C)CS  0.0
C#CC1(CN(C)N=C)CS1  3.4
CN1C2C(CS)=C=CCN21  16.7
C#CC1(/C=[N+](/C)[N-]C)CS1  25.0

FBCCCC=C=S  0.0
F[C@@H]1CCCB2S[C@H]21  6.1
FC1CCCBC1=S  23.4
FC1CCC[BH-]1C#[S+]  40.2
FC1CCCB=C1S  45.4
BC(=S)C(F)CC=C  48.9

C=C(C)C=C=C1CNNC1C  0.0
C=C(C)C#CC(=C)C(C)NN  12.7
CC1=C=C=C(C(C)NN)CC1  46.9

CC[C@@]1(SC)CC[C@@]1(C)Cl  0.0
C=C(Cl)C(CC)(CC)SC  4.2
CC[C@@]1(SC)[C@H](C)[C@@]1(C)Cl  4.5

C=C(C)/N=[NH+]\[O-]  0.0
C=C(C)/N=[NH+]/[O-]  2.5
C=C(C)N1NO1  45.6

C=C(CN)C(C)F  0.0
C/C=C(/CN)CF  3.1
C[C@@H](F)[C@]1(C)CN1  6.7
C[C@@H](F)[C@@]1(C)CN1  7.0

CC[Si](N)(F)CC  0.0
CC[Si](C)(F)CN  25.6
[CH2-][Si](F)(CC)[NH2+]C  61.2

C[C@H]1NN=C(Cl)[C@@H]1C  0.0
C/C=C(C)\C(Cl)=N/N  14.1
C=CC(C)/C(Cl)=N\N  19.2
C/C=C(/N=N)C(C)Cl  20.1
C/C=C/C(Cl)=N\NC  21.2
C[C@@H]1[C@@H](C)C1(Cl)N=N  28.4